Computed reactions and their energies (electronic energies, gas phase; products apart; machine-learned potential, ±0.6 kcal/mol)

Reactions of O=CC12CN1CC=C2S

| product | reaction energy (kcal/mol) | kind |
|---|---|---|
| C=[N+]1CC=C(S)/C1=C\[O-] | 5 | ring opening |
| O=CC1=C(S)CC=NC1 | -22 |  |
| O=CC1=C(S)C=CNC1 | -25 |  |
| O=CC1=C(S)CCN=C1 | -25 |  |
| O=CC12CN1CCC2=S | -2 | [1,3] hydrogen shift |

Reactions of C[C@@H]1C[C@](C)(N)N1O

| product | reaction energy (kcal/mol) | kind |
|---|---|---|
| C/C=N\O.C=C(C)N | 9 | retro-[2+2] cycloaddition |
| CC(=N)CC(C)NO | -6 |  |

Reactions of CN(C)C(C)(CCl)CCN

| product | reaction energy (kcal/mol) | kind |
|---|---|---|
| CN(C)C(C)(Cl)CCCN | -9 |  |
| C/C(=C\Cl)CCN.CNC | 16 | loss of dimethylamine |
| [CH2-][NH+](C)C(C)(CCl)CCN | 57 | [1,2] hydrogen shift |